Isomers, calculated energies in kJ/mol (gas phase, no zero-point energy; best shapes found; ±1.6 kJ/mol)

| isomer | energy |
|---|---|
| C=C=CC/C=C\C(=O)O | 0 |
| C#CC(CC=C)OC=O | 76 |
| C#C[C@H]1CC=C[C@H](O)O1 | 80 |
| C#CC(=O)CC/C=C/O | 93 |
| C#C/C=C/C=C\C(O)O | 101 |
| C#C[C@H]1CC[C@@H]2O[C@@H]2O1 | 133 |